[R]C1CN1: calculated barriers for 9 substituents R (gas phase, electronic energies; closed-shell steps only; lowest routes found; from a machine-learned potential)

R = tert-butyl: CC(C)(C)C1CN1 → CC(C)(C)/C=C/N

barrier, reaction energy (kJ/mol)
R = vinyl, 242 ± 8, -79 ± 2
R = 4-(trifluoromethyl)phenyl, 244 ± 9, -72 ± 4
R = 4-fluorophenyl, 245 ± 9, -69 ± 3
R = isopropenyl, 245 ± 9, -80 ± 2
R = acetoxy, 270 ± 2, -52 ± 2
R = methoxy, 272 ± 2, -46 ± 2
R = tert-butyl, 273 ± 2, -56 ± 2
R = phenoxy, 278 ± 3, -45 ± 3
R = fluoro, 286 ± 2, -40 ± 1